Easiest reactions found, calculated (electronic energies, gas phase; ±0.9 kcal/mol)

**C=C(/C=[S+]\[BH2-]C(C)(C)OC)OO**

| product | reaction energy (kcal/mol) | barrier (kcal/mol) | kind |
|---|---|---|---|
| COC(C)(C)BS/C=C(/C)OO | -34.4 | 39.8 | [1,5] hydrogen shift |